Lowest calculated barriers found (electronic energies, gas phase; reactants and products apart; closed-shell steps only)

reaction, reaction energy, barrier (kcal/mol)
CC1(O)N=NC1=O>>CC(O)=C=O.N#N  -37.0 ± 0.5  16.0 ± 0.5
CC1(O)N=NC1=O>>CC(=O)C(=O)N=N  -6.2 ± 0.5  57.9 ± 0.5
COCCCBr.O=C[SiH2]Cl>>CCCBr.CO[SiH](Cl)C=O  -42.5 ± 0.7  56.5 ± 0.7
COCCCBr.O=C[SiH2]Cl>>C.O=C[SiH](Cl)OCCCBr  -47.3 ± 0.7  59.1 ± 0.7
COCCCBr.O=C[SiH2]Cl>>CO[C@H](CCBr)[C@H](O)[SiH2]Cl  -23.5 ± 0.7  75.6 ± 0.8
COCCCBr.O=C[SiH2]Cl>>COC[C@H](CBr)[C@@H](O)[SiH2]Cl  -23.5 ± 0.7  78.0 ± 0.8
BC1(C(F)CC)CC1>>BF.CCC=C1CC1  -1.1 ± 0.6  23.2 ± 0.6
BC1(C(F)CC)CC1>>B=C(CC)C(F)CC  +15.4 ± 0.6  43.5 ± 0.6
BC1(C(F)CC)CC1>>B/C(=C\C)C(F)CC  -5.5 ± 0.6  60.0 ± 2.1
BC1(C(F)CC)CC1>>B[C@H](C=C)[C@H](F)CC  -0.4 ± 0.6  61.9 ± 2.1
BC1(C(F)CC)CC1>>B[C@]1(CC)CC[C@H]1F  +4.2 ± 0.6  79.0 ± 2.1
C=C(N)C(C)(N)C=N>>C#N.C/C(N)=C(/C)N  +12.0 ± 0.6  42.4 ± 0.6
C=C(N)C(C)(N)C=N>>C/C(N)=C/N.C=C=N  +29.9 ± 0.6  61.0 ± 0.6
C=C(N)C(C)(N)C=N>>CC(=N)C(C)(N)C=N  -2.3 ± 0.6  67.5 ± 0.6
C=C(N)C(C)(N)C=N>>C=C(N)C(=C)C=N.N  +17.1 ± 0.6  75.5 ± 0.6
C=C(N)C(C)(N)C=N>>C#N.C=C(N)C(C)N  +10.5 ± 0.6  99.4 ± 0.7
C=C(N)C(C)(N)C=N>>C=C(N)C(C)=N.C=N  +19.4 ± 0.6  100.8 ± 0.6